Computed reactant, transition state and product (gas phase, no zero-point energy; machine-learned potential, ±3 kJ/mol)

C[C@@H](CN)[C@@]1(C)CCN1 → C=C.CC(=N)C(C)CN (retro-[2+2] cycloaddition)

Start (Å)
C 0.79 -1.98 0.37
C 0.76 -0.48 0.09
C 1.56 -0.17 -1.19
N 1.99 1.21 -1.37
C -0.68 0.05 0.06
C -1.56 -0.65 -0.95
C -1.27 0.16 1.49
C -1.05 1.68 1.37
N -0.70 1.55 -0.07
H 0.50 -2.55 -0.52
H 0.12 -2.26 1.18
H 1.80 -2.30 0.64
H 1.27 0.04 0.91
H 2.45 -0.80 -1.20
H 0.98 -0.47 -2.06
H 2.76 1.41 -0.75
H 1.23 1.82 -1.09
H -2.57 -0.23 -0.91
H -1.63 -1.71 -0.76
H -1.19 -0.50 -1.97
H -0.73 -0.35 2.28
H -2.32 -0.11 1.53
H -1.91 2.32 1.57
H -0.20 2.05 1.94
H -1.49 1.82 -0.64

Saddle point (Å), 236 kJ/mol above the start
C 0.85 -2.06 0.13
C 0.79 -0.55 -0.05
C 1.65 -0.12 -1.25
N 1.82 1.31 -1.45
C -0.62 -0.05 -0.21
C -1.44 -0.54 -1.36
C -1.65 0.43 2.33
C -0.74 1.39 1.66
N -0.94 1.23 0.22
H 0.50 -2.59 -0.76
H 0.24 -2.37 0.98
H 1.88 -2.37 0.32
H 1.23 -0.08 0.84
H 2.64 -0.57 -1.14
H 1.22 -0.55 -2.16
H 2.38 1.69 -0.70
H 0.92 1.77 -1.38
H -2.51 -0.44 -1.14
H -1.24 -1.59 -1.57
H -1.24 0.03 -2.27
H -1.89 0.53 3.39
H -2.37 -0.10 1.72
H -0.96 2.43 1.95
H 0.31 1.23 1.88
H -1.90 1.46 -0.01

Product (Å), 24 kJ/mol from the start
C 0.71 -1.58 -0.27
C 0.67 -0.07 -0.50
C 1.42 0.30 -1.79
N 1.60 1.72 -2.05
C -0.74 0.47 -0.55
C -1.75 -0.31 -1.35
C -1.12 -0.61 3.27
C -0.04 0.15 3.12
N -0.99 1.57 0.04
H 0.28 -2.12 -1.10
H 0.18 -1.85 0.64
H 1.75 -1.91 -0.16
H 1.16 0.44 0.33
H 2.41 -0.17 -1.74
H 0.92 -0.15 -2.65
H 2.12 2.14 -1.29
H 0.70 2.18 -2.05
H -2.65 0.28 -1.51
H -2.02 -1.22 -0.81
H -1.35 -0.62 -2.31
H -2.03 -0.42 2.72
H -1.14 -1.44 3.97
H -0.04 0.97 2.42
H 0.86 -0.05 3.68
H -1.96 1.84 -0.11

Bond lengths, start to saddle to product (Å; atoms in order): C5–C7 1.55, 2.79, 4.00; C8–N9 1.49, 1.46, 3.52


O=C1CC/C1=N/N=C=S → S=C1N=NC2=C(CC2)O1 (ring closure (ring of 6))

Start (Å)
O 1.16 1.81 0.45
C 1.02 0.70 0.05
C 1.95 -0.39 -0.50
C 0.73 -1.33 -0.67
C -0.17 -0.24 -0.13
N -1.43 -0.23 0.07
N -1.89 0.96 0.58
C -3.00 1.32 0.90
S -4.34 1.97 1.36
H 2.69 -0.72 0.23
H 2.45 -0.09 -1.42
H 0.75 -2.23 -0.06
H 0.50 -1.61 -1.70

Saddle point (Å), 123 kJ/mol above the start
O -0.08 1.63 0.42
C 0.28 0.56 -0.12
C 1.55 -0.06 -0.68
C 0.75 -1.42 -0.72
C -0.42 -0.65 -0.13
N -1.44 -0.89 0.66
N -2.05 0.19 1.16
C -1.73 1.44 0.93
S -2.44 2.86 1.05
H 2.39 -0.05 0.01
H 1.85 0.34 -1.64
H 1.16 -2.19 -0.07
H 0.59 -1.82 -1.72

Product (Å), 94 kJ/mol from the start
O -0.19 1.62 0.48
C 0.28 0.48 -0.05
C 1.53 -0.04 -0.67
C 0.77 -1.43 -0.70
C -0.38 -0.68 -0.05
N -1.54 -0.87 0.65
N -2.08 0.20 1.10
C -1.53 1.49 0.85
S -2.43 2.82 1.02
H 2.41 -0.03 -0.03
H 1.78 0.38 -1.65
H 1.23 -2.19 -0.09
H 0.57 -1.81 -1.70

Bond lengths, start to saddle to product (Å; atoms in order): O1–C8 4.21, 1.74, 1.40